Easiest computed reactions found for O=C=CCBr, by partner (gas phase, no zero-point energy; relative to separate molecules; closed-shell steps only; ±2 kJ/mol)

| partner | products | barrier (kJ/mol) | reaction energy (kJ/mol) |
|---|---|---|---|
| ozone | O=C1OOOC1CBr | 32 | -290 |
| hydroxyborane | BC(CBr)C(=O)O | 38 | -20 |
| phosphaethene | O=C1CPC1CBr | 55 | -163 |
| boron trifluoride | O=C(F)C(CBr)B(F)F | 69 | 9 |
| 1,3-butadiene | C=C[C@@H]1CC(=O)[C@@H]1CBr | 69 | -91 |
| furan | BrC/C=C1\O[C@@H]2C=C[C@H]1O2 | 74 | 1 |
| hydrogen cyanide | N=CC(=O)/C=C\Br | 172 | -36 |
| hydrazine | N[NH2+]/C=C(\[O-])CBr | 243 | -8 |